Lowest calculated barriers found (gas phase, electronic energies; products apart)

Start: C/C=C/[C@]1(C=N)C[C@H]1O

| product | reaction energy (kcal/mol) | barrier (kcal/mol) | kind |
|---|---|---|---|
| C/C=C/C(=C/N)CC=O | -18.9 ± 0.6 | 9.6 ± 0.6 |  |
| C=C(O)/C(C=N)=C\CC | -13.4 ± 0.6 | 60.6 ± 2.1 |  |
| C/C=C/C(C)(C=N)C=O | -12.4 ± 0.6 | 76.0 ± 0.6 |  |

---

Start: CC[C@H](C)O[C@@](C)(N)C=S

| product | reaction energy (kcal/mol) | barrier (kcal/mol) | kind |
|---|---|---|---|
| C/C(N)=C\S.CCC(C)=O | 0.2 ± 0.7 | 30.9 ± 0.7 |  |
| CC[C@H](C)O[C@@]1(C)N[C@@H]1S | 12.8 ± 0.7 | 46.5 ± 0.7 |  |
| CC(=N)C=S.CCC(C)O | 11.9 ± 0.7 | 51.1 ± 0.7 |  |
| CC(N)=C=S.CCC(C)O | 22.7 ± 0.7 | 62.6 ± 0.7 |  |
| C/C=C/C.CC(N)(O)C=S | 12.9 ± 0.7 | 65.9 ± 0.7 |  |

---

Start: CC(=C=NCO)C([SiH3])S

| product | reaction energy (kcal/mol) | barrier (kcal/mol) | kind |
|---|---|---|---|
| C=O.C[C@H](C#N)[C@H]([SiH3])S | -6.2 ± 0.6 | 26.9 ± 0.7 | loss of formaldehyde |
| C=O.C[C@H](C#N)[C@@H]([SiH3])S | -6.6 ± 0.6 | 27.5 ± 0.7 | loss of formaldehyde |
| CC#CNCO.[SiH3]C=S | 40.0 ± 0.6 | 43.2 ± 0.6 |  |
| C[C@]1(/C=N/CO)[SiH2][C@H]1S | 1.3 ± 0.6 | 45.2 ± 0.7 |  |